Computed barriers for different R in [R]c1cnc[nH]1 ([1,5] hydrogen shift) (gas phase, electronic energies; closed-shell steps only; lowest routes found; from a machine-learned potential)

R = fluoro: Fc1cnc[nH]1 → FC1C=NC=N1

barrier, reaction energy (eV)
R = 2-hydroxyethyl, 2.34 ± 0.02, 0.83 ± 0.02
R = chloromethyl, 2.33 ± 0.02, 0.76 ± 0.02
R = methylthio, 2.22 ± 0.02, 0.71 ± 0.02
R = benzyl, 2.40 ± 0.04, 0.75 ± 0.04
R = hydroxy, 2.39 ± 0.02, 0.80 ± 0.02
R = ethyl, 2.27 ± 0.02, 0.74 ± 0.02
R = carboxy, 2.54 ± 0.02, 1.05 ± 0.02
R = formyl, 2.51 ± 0.02, 1.12 ± 0.02
R = dihydroxyboryl, 2.42 ± 0.02, 0.84 ± 0.02
R = cyclobutyl, 2.22 ± 0.03, 0.71 ± 0.03
R = nitro, 2.58 ± 0.03, 0.97 ± 0.02
R = trimethylsilyl, 2.19 ± 0.03, 0.63 ± 0.03
R = hydroxymethyl, 2.27 ± 0.02, 0.72 ± 0.02
R = propynyl, 2.38 ± 0.02, 1.02 ± 0.02
R = chloro, 2.36 ± 0.02, 0.77 ± 0.02
R = silyl, 2.23 ± 0.02, 0.70 ± 0.02
R = fluoro, 2.34 ± 0.02, 0.71 ± 0.02
R = methoxy, 2.41 ± 0.02, 0.83 ± 0.02
R = trifluoromethyl, 2.35 ± 0.03, 0.76 ± 0.03
R = H, 2.23 ± 0.02, 0.71 ± 0.02
R = 4-pyridyl, 2.30 ± 0.03, 0.92 ± 0.03
R = isopropenyl, 2.31 ± 0.03, 0.93 ± 0.02
R = isopropyl, 2.21 ± 0.02, 0.73 ± 0.02
R = acetoxy, 2.17 ± 0.03, 0.75 ± 0.03
R = vinyl, 2.32 ± 0.02, 0.96 ± 0.02
R = cyano, 2.45 ± 0.02, 1.02 ± 0.02
R = dimethylamino, 2.29 ± 0.02, 0.76 ± 0.02
R = tert-butyl, 2.21 ± 0.03, 0.73 ± 0.03
R = oxiranyl, 2.31 ± 0.02, 0.82 ± 0.02
R = carboxymethyl, 2.25 ± 0.03, 0.76 ± 0.03
R = trifluoromethoxy, 2.33 ± 0.03, 0.74 ± 0.03
R = methylsulfonyl, 2.36 ± 0.03, 0.76 ± 0.03
R = fluoromethyl, 2.31 ± 0.02, 0.76 ± 0.02
R = cyanomethyl, 2.33 ± 0.02, 0.74 ± 0.02
R = acetyl, 2.59 ± 0.03, 1.06 ± 0.02
R = methoxymethyl, 2.30 ± 0.02, 0.77 ± 0.02
R = 2-oxopropyl, 2.23 ± 0.03, 0.78 ± 0.03
R = dimethylphosphino, 2.26 ± 0.02, 0.69 ± 0.02
R = bromo, 2.34 ± 0.02, 0.71 ± 0.02
R = amino, 2.32 ± 0.02, 0.78 ± 0.02
R = 4-methylphenyl, 2.27 ± 0.04, 0.91 ± 0.04
R = propargyl, 2.30 ± 0.03, 0.73 ± 0.02
R = cyclopropyl, 2.22 ± 0.02, 0.78 ± 0.02
R = methoxycarbonyl, 2.51 ± 0.03, 1.13 ± 0.03
R = difluoromethyl, 2.39 ± 0.02, 0.76 ± 0.02
R = mercapto, 2.38 ± 0.02, 0.84 ± 0.02
R = aminomethyl, 2.28 ± 0.02, 0.78 ± 0.02